[1,3] hydrogen shift, calculated barrier and reaction energy (gas phase, no zero-point energy; closed-shell steps only)

barrier, reaction energy in kJ/mol
O=C(/C=C\S)CF>>OC(/C=C\S)=C/F  285 ± 2  67 ± 2
C=CC(N)(N)/C=C(/C)C(=C)C>>C=CC(N)(N)CC(=C)C(=C)C  320 ± 3  -10 ± 3
CC(=O)/C=C\C(C)C>>CC(O)=C=CC(C)C  297 ± 1  100 ± 1
N#CC/C=C\C(=O)CS>>N#CC/C=C\C(O)=C/S  271 ± 3  39 ± 3
CC(=O)O/C=C/C(=O)CS(C)=O>>CC(=O)O/C=C/C([O-])=C\[S+](C)O  191 ± 4  72 ± 4
COCC(=O)/C=C/C#N>>CO/C=C(O)/C=C/C#N  329 ± 3  2 ± 3
C=CC(=O)COC(F)(F)F>>C=C=C(O)COC(F)(F)F  312 ± 3  101 ± 3
NSNN1CC=CC(=O)C1>>NS[NH2+]N1C=CC=C([O-])C1  237 ± 3  168 ± 3
CO[C@H]1CC2=N[C@H](C)[C@@H]1CO2>>CO[C@H]1C=C2N[C@H](C)[C@@H]1CO2  212 ± 3  49 ± 3
C=CC(=O)CC1CO1>>C=C/C(O)=C\C1CO1  274 ± 1  36 ± 1
CC(=O)/C=C/C1CO1>>CC(O)=C=CC1CO1  290 ± 1  109 ± 1
CS(=O)(=O)CC(=O)/C=C/C1CO1>>CS(=O)(O)=CC(=O)/C=C/C1CO1  256 ± 4  143 ± 4
CCN(/C=N/N[SiH3])CC=O>>CCN(/[C-]=N/[NH2+][SiH3])CC=O  226 ± 3  196 ± 3
CN[C@H](CC[C@@H](C)N=N)OC>>CNC(CC/C(C)=N\N)OC  291 ± 3  -28 ± 3
N=C(Cl)C1CCSC1>>N/C(Cl)=C1\CCSC1  307 ± 2  29 ± 2
C=CC(=O)COC(F)(F)F>>C=C/C(O)=C/OC(F)(F)F  308 ± 3  23 ± 3
C=CCCC(=O)/C=C/F>>C=CC/C=C(O)/C=C/F  299 ± 3  32 ± 3
CS(=O)CC(=O)/C=C/CCO>>[CH2-][S+](O)CC(=O)/C=C/CCO  222 ± 3  130 ± 3
O=C(/C=C/Cl)COC(F)(F)F>>OC(=C=CCl)COC(F)(F)F  296 ± 3  108 ± 3
C/N=C1/NCC/C1=C(\C)C#N>>CNC1=NCC/C1=C(\C)C#N  192 ± 3  -48 ± 3
CC(=O)/C=C/[Si](C)(C)C>>C=C(O)/C=C/[Si](C)(C)C  285 ± 3  41 ± 3
N#C/C=C\C(=O)C[N+](=O)[O-]>>N#C/C=C\C(=O)/C=[N+](\[O-])O  249 ± 3  36 ± 3
CC(=O)/C=C\OC(F)(F)F>>C=C(O)/C=C\OC(F)(F)F  286 ± 3  41 ± 3
CC(=O)/C=C/F>>CC(O)=C=CF  278 ± 2  111 ± 2
C=CC(=O)CC(N)=O>>C=CC(=O)/C=C(\N)O  229 ± 2  42 ± 2